[R]CCCCl (loss of chloromethane): computed barriers for 8 substituents R (electronic energies, gas phase; products apart; closed-shell steps only; lowest routes found; machine-learned potential)

R = silyl: [SiH3]CCCCl → C=C[SiH3].CCl

| R | barrier (kJ/mol) | reaction energy (kJ/mol) |
|---|---|---|
| dihydroxyboryl | 387 ± 9 | +95 ± 2 |
| 4-fluorophenyl | 395 ± 9 | +102 ± 3 |
| silyl | 382 ± 8 | +108 ± 2 |
| tert-butyl | 386 ± 9 | +104 ± 2 |
| vinyl | 393 ± 9 | +92 ± 2 |
| methylthio | 389 ± 9 | +97 ± 2 |
| methyl | 390 ± 8 | +105 ± 1 |
| hydroxymethyl | 390 ± 9 | +110 ± 2 |